Isomers by computed energy, kcal/mol (gas phase, no zero-point energy; best shapes found; machine-learned potential)

isomer,energy
C=C(C)C1=C(C)COC1,0.0
C=C1COCC1=C(C)C,3.4 ± 0.4
C=C(C)[C@]12COC[C@H]1C2,8.6 ± 0.4

isomer,energy
CC1(O)N=CC(=O)S1,0.0
CC(O)(S)N=C=C=O,57.0 ± 0.6
CC(O)([S-])[NH+]=C=C=O,68.3 ± 2.1

isomer,energy
N#C/C(N)=C/C=C=O,0.0
N#C/C(N)=C\C=C=O,0.7 ± 0.6
N#CC1(N)C=CC1=O,10.5 ± 0.6
N#C[C@]12N[C@H]1CC2=O,21.5 ± 0.6

isomer,energy
O=C1CC(O)N1O,0.0
O/N=C1\OCC1O,19.7 ± 0.5
[O-][N+]#CC(O)CO,23.1 ± 0.5
[O-]C1CO/C1=[NH+]\O,63.2 ± 0.5

isomer,energy
NC(=O)C1(O)CSOC1=O,0.0
N=C(O)C1(O)CSOC1=O,13.9 ± 0.7
O=C1NC(=O)C1(O)CSO,18.8 ± 0.7
O=C1N[C@]2(O)OSC[C@]12O,20.4 ± 0.7
N[C@]1(O)O[C@@]12CSOC2=O,30.6 ± 0.7

isomer,energy
C=C(C=S)C(=O)OCN=C=O,0.0
C=C(C=S)C1OC=NC(=O)O1,10.5 ± 0.8
O=C1/N=C\O/C=C(/C=S)CO1,21.1 ± 0.8